Isomers by computed energy, kcal/mol (gas phase, electronic energies; best shapes found; machine-learned potential, ±0.4 kcal/mol)

CN(O)C=O  0.0
CO/C=N/O  14.2
COCN=O  35.4